[R]C=C=O with boron trifluoride: calculated barriers for 5 substituents R (gas phase, electronic energies; relative to separate molecules; lowest routes found; ±3 kJ/mol)

R = propargyl: C#CCC=C=O.FB(F)F → C#CC/C=C(\F)OB(F)F

barrier, kJ/mol
FB(F)F.O=C=CCCl → FB(F)O/C(F)=C/CCl: 112
FB(F)F.O=C=CC(F)F → FB(F)O/C(F)=C/C(F)F: 119
FB(F)F.O=C=CC(=O)O → O=C(O)/C=C(\F)OB(F)F: 143
FB(F)F.O=C=CC1CCC1 → FB(F)O/C(F)=C/C1CCC1: 106
C#CCC=C=O.FB(F)F → C#CC/C=C(\F)OB(F)F: 108